Computed activation energies (gas phase, no zero-point energy; closed-shell steps only; machine-learned potential, ±3 kJ/mol)

CCC[C:1](C(=S)Cl)([CH3:2])[F:3]>>CCC[C:1](C(=S)Cl)=[CH2:2].[FH:3]
broken C1-F3, C2-H4; formed F3-H4
activation energy 258 kJ/mol

CC[CH2:1][C:2](C)(C(=S)Cl)[F:3]>>CC/[CH:1]=[C:2](\C)C(=S)Cl.[FH:3]
broken C1-H4, C2-F3; formed F3-H4
activation energy 258 kJ/mol

CC(F)(CC[CH3:1])[C:2](Cl)=[S:3]>>C[C@@]1(F)CC[CH2:1][C@@:2]1(Cl)[SH:3]
broken C1-H4; formed C1-C2, S3-H4
activation energy 267 kJ/mol

CC[CH2:1][C:2](C)(C(=S)Cl)[F:3]>>CC/[CH:1]=[C:2](/C)C(=S)Cl.[FH:3]
broken C1-H4, C2-F3; formed F3-H4
activation energy 267 kJ/mol

CC(F)(C[CH2:1]C)[C:2](Cl)=[S:3]>>C[C@@]1(F)C[C@H:1](C)[C@@:2]1(Cl)[SH:3]
broken C1-H4; formed C1-C2, S3-H4
activation energy 303 kJ/mol